Isomers, calculated energies in kJ/mol (gas phase, no zero-point energy; best shapes found; machine-learned potential)

CC1CC=NC(=O)C1 < CC(CC#N)CC=O < CC1C=COC(=N)C1 < CC(/C=C/O)CC#N < CC(C=C=N)CC=O < C[C@H]1C=C=N[C@H](O)C1
0, 15 ± 2, 38 ± 2, 54 ± 2, 134 ± 2, 219 ± 2

CC(=O)CCBNC(C)C(=O)Cl < CC(=O)CCBNCCC(=O)Cl < CC(=O)CC[BH2-][NH+]1CC1C(=O)Cl
0, 2 ± 4, 209 ± 4

COCC(C)CB(O)OC=O < COCC(CC=O)CB(O)O < COB(O)CC(CO)CC=O
0, 35 ± 3, 54 ± 3

CC1=CCCC1(C)O < CC1=C(C)C(C)OC1 < C/C=C(C)\C(C)=C\O < C=C/C(C)=C(/C)CO < C=C(C)/C(C)=C\CO < C=C(CO)/C(C)=C\C < C/C=C(/C)C1(C)CO1 < C=C[C@H](C)[C@]1(C)CO1
0, 31 ± 1, 73 ± 1, 92 ± 1, 93 ± 1, 99 ± 1, 126 ± 1, 136 ± 1